Easiest reactions found, calculated (gas phase, no zero-point energy; products apart)

reaction, reaction energy, barrier (kcal/mol)
C#COC(=C)C1=C(F)CCS1>>FC1=C(C2=[O+][C-]=CC2)SCC1  13.0 ± 0.8  44.0 ± 0.8
C#COC(=C)C1=C(F)CCS1>>C#COC(=C)C(=S)/C(F)=C\C  18.6 ± 0.8  78.6 ± 0.8
C#COC(=C)C1=C(F)CCS1>>C#COC(=C)C(=S)C(F)C=C  19.2 ± 0.8  81.4 ± 0.8
C=CN(CC)C(N)(CC)CF>>C/C=C(\N)CF.C/C=N/CC  7.6 ± 0.8  45.7 ± 0.8
C=CN(CC)C(N)(CC)CF>>C=CNCC.CCC(=N)CF  11.7 ± 0.8  58.8 ± 0.8
CN1OC(C)(C)C1(CO)[SiH2]F>>C/N=C(\CO)[SiH2]F.CC(C)=O  -28.8 ± 0.8  40.0 ± 2.1
CN1OC(C)(C)C1(CO)[SiH2]F>>C/N=C(/CO)[SiH2]F.CC(C)=O  -33.4 ± 0.8  50.0 ± 2.1
CN1OC(C)(C)C1(CO)[SiH2]F>>C=C(C)C(CO)([SiH2]F)N(C)O  -2.7 ± 0.8  70.1 ± 0.8
CN1OC(C)(C)C1(CO)[SiH2]F>>C=O.CN1OC(C)(C)C1[SiH2]F  18.4 ± 0.8  94.5 ± 0.8
FC1=NCC1S>>C=N/C(F)=C/S  -3.0 ± 0.4  32.3 ± 0.4
FC1=NCC1S>>C=N/C(F)=C\S  -2.4 ± 0.4  43.0 ± 0.5
FC1=NCC1S>>C=CS.N#CF  22.9 ± 0.4  64.5 ± 0.4
FC1=NCC1S>>F[C@@H]1N2C[C@@]12S  25.7 ± 0.4  77.8 ± 0.4